Isomers by computed energy, kJ/mol (gas phase, no zero-point energy; best shapes found)

isomer,energy
CC=C=CNC=O,0
CC#CC1NCO1,162 ± 2
CC1=[C-]C2OC[NH+]12,393 ± 2

---

isomer,energy
CC1(C)NCNC1(C)Cl,0
CC1(C)NCNCC1Cl,11 ± 3
C=NCC(Cl)C(C)(C)N,68 ± 3
C=NC(C)(C)C(Cl)CN,73 ± 3
CC(C)=NCNCCCl,80 ± 3
C=NCNC(C)(C)CCl,97 ± 3

---

isomer,energy
O=C1CN(N=S)C1,0
C1SN=N[C@@H]2O[C@H]12,8 ± 2
OC1C=CN1N=S,57 ± 2
S=NN1C[C@H]2O[C@H]21,123 ± 2
C=[N+](/C=C/[O-])N=S,162 ± 9

---

isomer,energy
C=C/C=C/C(N)O,0
N[C@@H]1O[C@@H]2C[C@H]1C2,19 ± 2
N[C@H](O)[C@@H]1C=CC1,42 ± 2